Easiest reactions found, calculated (electronic energies, gas phase; products apart; ±0.03 eV)

reaction, barrier, reaction energy (eV)
C/C=C(\Br)[BH2-]/[NH+]=C\C(N)SC -> C/C=C(\Br)B/N=C\C(N)SC.[H][H] | 2.23 | 0.37
C/C=C(\Br)[BH2-]/[NH+]=C\C(N)SC -> CS[C@@H]1C=[NH+][BH2-][C@H](Br)[C@@H](C)N1 | 3.17 | -0.29